Lowest calculated barriers found (electronic energies, gas phase; products apart; closed-shell steps only)

**CCC1=CCC(C)(OCN)C1**
→ CCC1=CC=C(C)C1.NCO: barrier 65.3 ± 0.8 kcal/mol; reaction energy 12.2 ± 0.8 kcal/mol
→ CC[C@H]1C[C@@]2(C)C[C@@H]1NCO2: barrier 67.1 ± 0.8 kcal/mol; reaction energy -7.2 ± 0.8 kcal/mol
→ C=C1CC=C(CC)C1.NCO: barrier 73.7 ± 0.8 kcal/mol; reaction energy 18.3 ± 0.8 kcal/mol
→ C=CC(CC)CC(=C)OCN: barrier 89.8 ± 0.8 kcal/mol; reaction energy 22.2 ± 0.8 kcal/mol
→ C/C=C(\C=C(/C)OCN)CC: barrier 116.9 ± 0.8 kcal/mol; reaction energy 15.6 ± 0.8 kcal/mol


**C=CC1N[O+]1[BH2-]C/C=C\F**
→ C=CC(N)OBC/C=C\F: barrier 20.1 ± 2.1 kcal/mol; reaction energy -91.8 ± 0.7 kcal/mol


**CC1[SiH2]COC1=O**
→ C/C=C1/OC[SiH2]O1: barrier 59.0 ± 0.5 kcal/mol; reaction energy -0.1 ± 0.5 kcal/mol
→ CC(=C=O)[SiH2]CO: barrier 68.8 ± 0.5 kcal/mol; reaction energy 20.9 ± 0.5 kcal/mol
→ CC1=C(O)OC[SiH2]1: barrier 72.2 ± 0.5 kcal/mol; reaction energy 13.6 ± 0.5 kcal/mol
→ CC(C=O)[SiH2]C=O: barrier 81.2 ± 0.5 kcal/mol; reaction energy 22.5 ± 0.5 kcal/mol
→ C/C=[SiH]/COC=O: barrier 88.8 ± 0.5 kcal/mol; reaction energy 37.5 ± 0.5 kcal/mol


**C=CC(O)SCF**
→ C/C=C/O.FC=S: barrier 41.3 ± 0.5 kcal/mol; reaction energy 15.4 ± 0.5 kcal/mol
→ C=CC=O.FCS: barrier 44.8 ± 0.5 kcal/mol; reaction energy 12.1 ± 0.5 kcal/mol
→ O/C=C/CSCF: barrier 54.0 ± 2.1 kcal/mol; reaction energy -1.3 ± 0.5 kcal/mol
→ C[C@H]1O[C@@H]1SCF: barrier 73.9 ± 0.5 kcal/mol; reaction energy 9.3 ± 0.5 kcal/mol
→ C=C=CSCF.O: barrier 79.1 ± 0.5 kcal/mol; reaction energy 25.7 ± 0.5 kcal/mol
→ C=CC=S.OCF: barrier 82.0 ± 0.5 kcal/mol; reaction energy 15.4 ± 0.5 kcal/mol


**N#C/C=C/C(=O)Cl**
→ Cl.N#CC=C=C=O: barrier 56.0 ± 0.5 kcal/mol; reaction energy 44.1 ± 0.5 kcal/mol
→ N#CC1C=C(Cl)O1: barrier 61.1 ± 0.5 kcal/mol; reaction energy 38.4 ± 0.5 kcal/mol
→ N#CC=C=C(O)Cl: barrier 76.8 ± 0.5 kcal/mol; reaction energy 36.1 ± 0.5 kcal/mol
→ N=C=C=CC(=O)Cl: barrier 108.8 ± 0.5 kcal/mol; reaction energy 37.9 ± 0.5 kcal/mol


**COC1(C)OC(=O)CS1**
→ C=C(OC)SCC(=O)O: barrier 53.3 ± 0.7 kcal/mol; reaction energy 13.6 ± 0.6 kcal/mol
→ COC(C)=S.O=C1CO1: barrier 55.2 ± 0.6 kcal/mol; reaction energy 49.4 ± 0.6 kcal/mol
→ C=C1OC(=O)CS1.CO: barrier 72.0 ± 0.6 kcal/mol; reaction energy 24.9 ± 0.6 kcal/mol
→ COC1(C)OC(O)=CS1: barrier 75.2 ± 0.6 kcal/mol; reaction energy 22.2 ± 0.6 kcal/mol
→ COC(=O)CSC(C)=O: barrier 76.6 ± 0.6 kcal/mol; reaction energy -6.6 ± 0.6 kcal/mol
→ C=O.CC1OC(=O)CS1: barrier 89.2 ± 2.1 kcal/mol; reaction energy 18.9 ± 0.6 kcal/mol
→ C=C=O.C=O.CC(=O)S: barrier 98.3 ± 0.6 kcal/mol; reaction energy 49.7 ± 0.6 kcal/mol


**CC=C=CC(C)N**
→ C#CCC.CC=N: barrier 51.3 ± 0.5 kcal/mol; reaction energy 20.4 ± 0.5 kcal/mol
→ CC#C/C=C/C.N: barrier 57.8 ± 0.5 kcal/mol; reaction energy 10.9 ± 0.5 kcal/mol
→ C=C=CC.CC=N: barrier 72.9 ± 0.5 kcal/mol; reaction energy 19.7 ± 0.5 kcal/mol
→ CC1=CCC(C)N1: barrier 77.4 ± 0.5 kcal/mol; reaction energy -28.8 ± 0.5 kcal/mol


**OC1C=CC(Cl)=CC1**
→ OC1=CC=C(Cl)CC1: barrier 43.3 ± 0.6 kcal/mol; reaction energy -5.7 ± 0.6 kcal/mol
→ C=C/C(Cl)=C\C=C\O: barrier 43.6 ± 0.6 kcal/mol; reaction energy 14.8 ± 0.6 kcal/mol
→ Clc1ccccc1.O: barrier 51.7 ± 0.6 kcal/mol; reaction energy -21.4 ± 0.6 kcal/mol
→ ClC1=C[C@H]2O[C@H]2CC1: barrier 57.0 ± 0.6 kcal/mol; reaction energy 11.2 ± 0.6 kcal/mol
→ OC1CC=CC=C1Cl: barrier 59.9 ± 0.6 kcal/mol; reaction energy -0.6 ± 0.6 kcal/mol
→ O[C@H]1[C@H]2C=C(Cl)C[C@@H]12: barrier 60.2 ± 0.6 kcal/mol; reaction energy 13.4 ± 0.6 kcal/mol
→ O[C@]12CC=C(Cl)[C@H]1C2: barrier 61.3 ± 0.6 kcal/mol; reaction energy 12.5 ± 0.6 kcal/mol
→ ClC1=CC[C@H]2O[C@H]2C1: barrier 71.4 ± 0.6 kcal/mol; reaction energy 10.1 ± 0.6 kcal/mol